Partners for C#CCCC=C=O: lowest computed barriers found (gas phase, electronic energies; relative to separate molecules; ±0.7 kcal/mol)

barrier and reaction energy in kcal/mol
dimethylborane → C#CCC/C=C\OB(C)C   8   -57
hydroxyborane → C#CCCC(BO)C=O   16   -35
imidazole → C#CCC[C@H]1C(=O)[C@H]2N=C[C@@H]1N2   37   -7
N,N-dimethylvinylamine → C#CC/C=C\C(=O)C(C)N(C)C   41   -24
phenol → C=C(CCC=C=O)Oc1ccccc1   52   -30